Isomers, calculated energies in kcal/mol (gas phase, electronic energies; best shapes found; ±0.8 kcal/mol)

CNCC(C)C(=O)ON < CNC/C(C)=C(\O)ON < CNCC(C)C(=O)[NH2+][O-]
0.0, 22.5, 27.1

---

C=C[C@@H]1C=C[C@H](N)C=C1 < C=CC1=C[C@H]2[C@@H](N)[C@H]2C1 < C=C[C@H]1[C@H]2C=C(N)C[C@@H]12
0.0, 5.2, 5.9

---

CC(C)C(O)/N=C(/C=O)NN < CC(C=O)C/N=C(/CO)NN < CC(CO)C/N=C(/C=O)NN < C[C@H]1CN(/C(=C\O)NN)[C@H]1O
0.0, 5.4, 7.9, 24.4

---

C[C@H]1O[C@](S)(CBr)O[C@@]1(C)F < C[C@@H](OC(=S)CBr)[C@@](C)(O)F < C[C@@H](O/C(S)=C\Br)[C@@](C)(O)F < C=C[C@](C)(F)O[C@@](O)(S)CBr < C[C@@H](O)[C@](C)(F)O/C(S)=C\Br < C=C(F)[C@@H](C)O[C@](O)(S)CBr
0.0, 8.0, 17.2, 19.8, 22.7, 24.8